Computed reactions, easiest found (electronic energies, gas phase; reactants and products apart; closed-shell steps only)

CS[C@H]1CS[C@@]1(C)CO

| product | barrier (kcal/mol) | reaction energy (kcal/mol) | kind |
|---|---|---|---|
| C=C(CO)C(CS)SC | 60.3 ± 2.1 | 8.9 ± 0.6 |  |
| CSC(CS)/C(C)=C/O | 62.5 ± 2.1 | 4.3 ± 0.6 |  |
| CS[C@H]1CSC[C@@]1(C)O | 64.4 ± 0.6 | -14.8 ± 0.6 |  |
| C=CSC.CC(=S)CO | 68.9 ± 2.1 | 24.0 ± 0.7 | retro-[2+2] cycloaddition |
| CS[C-]1C[SH+]C1(C)CO | 78.0 ± 0.6 | 70.8 ± 0.6 | hydrogen shift |
| C=O.CS[C@H]1CS[C@@H]1C | 95.2 ± 0.6 | 23.6 ± 0.6 | loss of formaldehyde |


C1=CC2=C(CS2)O1.CCC(S)OC

| product | barrier (kcal/mol) | reaction energy (kcal/mol) | kind |
|---|---|---|---|
| CC[C@H](OC)S[C@@]12CSC1=CCO2 | 37.2 ± 0.9 | -14.3 ± 0.9 | addition |
| CC[C@H](OC)S[C@]12C=CO[C@H]1CS2 | 38.1 ± 2.2 | -28.9 ± 0.9 | addition |
| CC[C@H](OC)S[C@@H]1CC2=C(CS2)O1 | 48.4 ± 0.9 | -10.1 ± 0.9 | addition |
| CO[C@H](S)[C@H](C)[C@]12CSC1=CCO2 | 61.2 ± 0.9 | -14.6 ± 0.9 | addition |


C=C(F)/C=N/C.NCC#CNN

| product | barrier (kcal/mol) | reaction energy (kcal/mol) | kind |
|---|---|---|---|
| C/N=C/C(C)(F)C(=C=NN)CN | 26.4 ± 0.9 | -40.9 ± 0.8 | addition |
| C/N=C/C(F)(CN)C(=C=N)CN | 50.6 ± 2.2 | -59.5 ± 0.8 |  |